Calculated relative energies of isomers, kcal/mol (electronic energies, gas phase; best shapes found; ±0.6 kcal/mol)

C[C@H]1CO[C@]2(C)N[C@H]12 < C=C/N=C\C(C)CO < C=C=NCC(C)CO < CC1=N[C@@H]1[C@@H](C)CO < C=C1N[C@@H]1[C@@H](C)CO < C[C@@H](CO)[C@@H]1[C@H]2CN12 < C=[C-]/[NH+]=C/C(C)CO
0.0, 6.8, 9.9, 15.5, 24.1, 31.1, 52.4

---

C=C1CO[C@@]2(CF)NC(=N)[C@@H]12 < C/C(CO)=C1/C(=N)N/C1=C\F < C/C(CO)=C1/C(=N)N/C1=C/F < C=C(CO)C(=C=N)C(=N)CF < C=C(CO)C1=C(CF)NC1=N < CC1(C2=C(CF)NC2=N)CO1
0.0, 14.0, 16.3, 18.6, 20.9, 32.4